Loss of acetic acid, calculated barrier (gas phase, no zero-point energy; closed-shell steps only; from a machine-learned potential, ±0.6 kcal/mol)

barrier in kcal/mol
C#C[C@](N)(F)O[C@H](C)O → C=C=C(N)F.CC(=O)O: 44.2
CC(=O)OC(=O)C(N)O → CC(=O)O.NC(O)=C=O: 52.6
CC(=O)OCCCC(F)(F)F → C=CCC(F)(F)F.CC(=O)O: 53.2
C=CCCCCOC(C)=O → C=CCCC=C.CC(=O)O: 53.9
CC(=O)OCCCP(C)C → C=CCP(C)C.CC(=O)O: 54.1
CC(=O)OCCCN=[N+]=[N-] → C=CCN=[N+]=[N-].CC(=O)O: 54.1
CC(=O)OCCCCF → C=CCCF.CC(=O)O: 54.2
COC(=O)CCCOC(C)=O → C=CCC(=O)OC.CC(=O)O: 55.0
COCCCCOC(C)=O → C=CCCOC.CC(=O)O: 55.3